Loss of chloride, calculated (electronic energies, gas phase; relative to the pair in contact; products in contact; closed-shell steps only)

barrier, reaction energy in kcal/mol
- C=C[O-].O=C(Cl)CCF → C=COCCF.[C-]#[O+].[Cl-]: 39.5 ± 0.6, -12.1 ± 0.6
- O=C(Cl)Cc1ccc(C(F)(F)F)cc1.[Br-] → FC(F)(F)c1ccc(CBr)cc1.[C-]#[O+].[Cl-]: 42.7 ± 1.1, 15.8 ± 1.1
- CC(=O)[O-].O=C(Cl)Cc1ccncc1 → C=C=O.CC(=O)Oc1ccncc1.[Cl-]: 41.2 ± 1.0, 18.7 ± 1.0
- C[S-].N#CCCC(=O)Cl → CSCCC#N.[C-]#[O+].[Cl-]: 39.1 ± 0.7, -18.6 ± 0.6
- C#CCC(=O)Cl.[C-]#N → C#CCC#N.[C-]#[O+].[Cl-]: 39.3 ± 0.6, -25.4 ± 0.6
- O=C(Cl)Cc1ccco1.[Br-] → Brc1ccco1.C=C=O.[Cl-]: 71.5 ± 0.9, 41.9 ± 0.8
- O=C(Cl)Cc1cccs1.[Br-] → Brc1cccs1.C=C=O.[Cl-]: 71.5 ± 0.9, 40.2 ± 0.8
- O=C(Cl)COC(F)(F)F.[BH4-] → B.O=CCOC(F)(F)F.[Cl-]: 5.8 ± 0.7, -5.8 ± 0.7
- CC#CCC(=O)Cl.[Br-] → CC#CCBr.[C-]#[O+].[Cl-]: 43.7 ± 0.6, 17.0 ± 0.6
- O=C(Cl)CCCO.[BH4-] → B.O=CCCCO.[Cl-]: 12.8 ± 0.6, -0.5 ± 0.6
- CCC(=O)Cl.C[S-] → C=S.CCC=O.[Cl-]: 21.5 ± 0.5, -1.3 ± 0.5
- O=C(Cl)Cc1ccncc1.O=P([O-])(O)O → O=P(O)(O)OCc1ccncc1.[C-]#[O+].[Cl-]: 44.8 ± 1.1, 13.8 ± 1.1
- C=C[O-].O=C(Cl)Cc1ccc(Cl)cc1 → C=C=O.C=COc1ccc(Cl)cc1.[Cl-]: 41.9 ± 1.0, 9.6 ± 1.0
- CC(C)(C)CC(=O)Cl.[C-]#N → CC(C)(C)CC#N.[C-]#[O+].[Cl-]: 45.6 ± 0.7, -28.5 ± 0.7
- CCC(=O)Cl.C[S-] → CCSC.[C-]#[O+].[Cl-]: 33.4 ± 0.6, -16.3 ± 0.5
- COCCC(=O)Cl.[BH4-] → B.COCCC=O.[Cl-]: 8.5 ± 0.6, 1.1 ± 0.6
- CP(C)CC(=O)Cl.[Br-] → CP(C)CBr.[C-]#[O+].[Cl-]: 49.9 ± 0.6, 17.7 ± 0.6
- CC(=O)CCC(=O)Cl.[Br-] → CC(=O)CCBr.[C-]#[O+].[Cl-]: 46.4 ± 0.6, 15.2 ± 0.7